Calculated reaction energies (gas phase, electronic energies; relative to the pair in contact; products in contact; ±2 kJ/mol)

Start: O=C/C=C\Br.[Cl-]
- O=C/C=C\Cl.[Br-]: ΔE = -30 kJ/mol  (substitution at carbon)
- O=C/C=C/Cl.[Br-]: ΔE = -45 kJ/mol  (substitution at carbon)
- C#CC=O.Cl.[Br-]: ΔE = +95 kJ/mol  (loss of bromide)
- C#C.O=CCl.[Br-]: ΔE = +81 kJ/mol  (loss of bromide)

---

Start: NC(=O)/C=C/C=O.[Cl-]
- Cl.N=C([O-])/C=C/C=O: ΔE = +96 kJ/mol
- O=CCC1NC1=O.[Cl-]: ΔE = +110 kJ/mol